Calculated reactions, lowest barriers found (gas phase, electronic energies; products apart)

product, barrier, reaction energy (kcal/mol)

Start: CC(C)=C(C=N)CO
C=C(C)/C(=C\N)CO	33.8 ± 0.6	+4.4 ± 0.6  ([1,5] hydrogen shift)
C=O.CC(C)=C=CN	45.4 ± 0.6	+38.5 ± 0.6  (loss of formaldehyde)
C=O.CC(C)=CC=N	87.5 ± 0.6	+20.1 ± 0.6  (loss of formaldehyde)

* * *

Start: C/N=C(/O)C1CCS1
CNC(=O)C1CCS1	31.7 ± 0.6	-16.4 ± 0.6  ([1,3] hydrogen shift)
C=N/C(O)=C/CCS	53.3 ± 0.6	+8.7 ± 0.6
C/N=C(/O)C=S.C=C	61.9 ± 2.1	+30.4 ± 0.6  (retro-[2+2] cycloaddition)

* * *

Start: BrC1=C[C@@H]2O[C@H]12
O=CC1C=C1Br	24.3 ± 0.5	-14.9 ± 0.4
Brc1ccoc1	35.8 ± 2.1	-62.4 ± 0.4  (ring opening)
O=C1C=CC1Br	39.6 ± 2.1	-46.2 ± 0.4
O=C1C=C(Br)C1	44.2 ± 2.1	-47.2 ± 0.4